Computed reactions, easiest found (gas phase, no zero-point energy; relative to separate molecules; products apart, ions in contact; closed-shell steps only; machine-learned potential)

Reactions of C=CC(C=O)Oc1ccccc1

| product | reaction energy (kcal/mol) | barrier (kcal/mol) | kind |
|---|---|---|---|
| O=C/C=C/CC1C=CC=CC1=O | 3 ± 1 | 34 ± 1 | [3,3] sigmatropic shift |
| C=C/C=C/OC1C=CC=CC1=O | 25 ± 1 | 54 ± 1 | [3,3] sigmatropic shift |
| C[C@H]1c2ccccc2O[C@@H]1C=O | -23 ± 1 | 87 ± 2 |  |

---

Reactions of NCCS.[CH2-][S+](C)C

| product | reaction energy (kcal/mol) | barrier (kcal/mol) | kind |
|---|---|---|---|
| C[S+](C)C.NCC[S-] | -11 ± 1 | 2 ± 1 | hydrogen transfer between molecules |
| CC(N)CS.CSC | -56 ± 1 | 47 ± 2 |  |

---

Reactions of C=C/C=C/CC=O

| product | reaction energy (kcal/mol) | barrier (kcal/mol) | kind |
|---|---|---|---|
| O=CCC1C=CC1 | 11 ± 1 | 46 ± 1 | ring closure (ring of 4) |
| C=CC1CCC1=O | 1 ± 1 | 68 ± 2 |  |

---

Reactions of O=N/C(S)=C\F

| product | reaction energy (kcal/mol) | barrier (kcal/mol) | kind |
|---|---|---|---|
| O=[NH+]/C([S-])=C\F | 20 ± 2 | 34 ± 1 | [1,3] hydrogen shift |
| FC1ON=C1S | -6 ± 1 | 39 ± 1 | ring closure (ring of 4) |
| FC=C=NOS | 28 ± 1 | 60 ± 1 | [1,3] shift of a group |
| FC=C=S.N=O | 38 ± 1 | 110 ± 2 |  |

---

Reactions of CC/N=C1/CO1.COC(O)(Cl)Cl

| product | reaction energy (kcal/mol) | barrier (kcal/mol) | kind |
|---|---|---|---|
| CC/[NH+]=C1/CO1.COC(=O)Cl.[Cl-] | -23 ± 1 | -3 ± 1 | loss of chloride |

---

Reactions of COC(=O)/C=C\C(C=O)CC(=O)O

| product | reaction energy (kcal/mol) | barrier (kcal/mol) | kind |
|---|---|---|---|
| COC1=CCC(CC(=O)O)C(=O)O1 | -2 ± 1 | 64 ± 1 |  |
| C=O.O=C=CCC(C=O)CC(=O)O | 36 ± 1 | 71 ± 1 | loss of formaldehyde |
| COC(=O)C[C@H]1OC(O)=C[C@@H]1C=O | 15 ± 1 | 72 ± 1 |  |
| C=O.O=CC(/C=C\[C]O)CC(=O)O | 87 ± 1 | 110 ± 1 | loss of formaldehyde |

---

Reactions of BO.COCOC[N+](=O)[O-]

| product | reaction energy (kcal/mol) | barrier (kcal/mol) | kind |
|---|---|---|---|
| BOCOCOC.O=NO | 3 ± 1 | 47 ± 1 |  |
| BO[N+]([O-])(O)COCOC | 36 ± 1 | 52 ± 1 |  |

---

Reactions of C=CC(O)(CN)C[SiH3]

| product | reaction energy (kcal/mol) | barrier (kcal/mol) | kind |
|---|---|---|---|
| C=CC(=C)CN.O[SiH3] | -7 ± 1 | 39 ± 1 |  |
| C/C=C(\O)C[SiH3].C=N | 19 ± 1 | 53 ± 1 |  |
| NCC1(O)CC[SiH2]C1 | -25 ± 1 | 58 ± 1 |  |
| C[C@H]1[SiH2]C[C@@]1(O)CN | -7 ± 1 | 66 ± 1 |  |
| C=C/C(=C/N)C[SiH3].O | 5 ± 1 | 69 ± 1 | loss of water |
| CC(CN)C(=O)C[SiH3] | -17 ± 1 | 73 ± 1 |  |
| C=C=C(CN)C[SiH3].O | 25 ± 1 | 77 ± 1 | loss of water |
| C=C.NCC(=O)C[SiH3] | 11 ± 1 | 90 ± 1 | loss of ethylene |
| C=CC(=O)C[SiH3].CN | 11 ± 1 | 97 ± 1 | loss of methylamine |